[1,5] shift of a group: 12 computed examples (electronic energies, gas phase; closed-shell steps only; machine-learned potential)

barrier, reaction energy in kJ/mol
- CBC/C=N\C#N → C=CN=C=NBC: 97 ± 2, -68 ± 2
- C=C(C)/C(C(=C)CC)=C1/CN1 → C=C(C)C1=C(CC)CCC1=N: 140 ± 3, -210 ± 3
- [O-]/C(O)=N/Cc1ccc(F)cc1 → O=C=NCC1=C[CH-]C(F)=CC1O: 165 ± 4, 135 ± 4
- C=C1C(F)=CN=NC1(O)O → C=C1C(O)=NN=CC1(O)F: 200 ± 3, -53 ± 3
- CO/C(N)=C\C(N)=S → CS/C(N)=C\C(N)=O: 204 ± 2, -59 ± 2
- C=N/C(C)=C(/CC)SC → CC/N=C(/C)C(=S)CC: 235 ± 3, -28 ± 3
- OC#C/C=C(/Cl)CO → C=C(Cl)C=C=C(O)O: 243 ± 2, -54 ± 2
- CO/C(N)=C\C(N)=S → C[NH2+]/C([S-])=C\C(N)=O: 244 ± 2, -40 ± 2
- C=C/C(=N\CSC)OCC → C=N/C(=C/CSC)OCC: 254 ± 3, 37 ± 3
- C/C=C/SC#C/C(C)=N/C → C/C=C/N(C)C(C)=C=C=S: 268 ± 3, -60 ± 3
- C=C1C(C(C)C)=CC1[SiH3] → CC(C)C1=C(C[SiH3])C=C1: 273 ± 3, 143 ± 3
- O=C(F)/C(O)=N\CCC[SiH3] → C=N/C(O)=C(/F)OCC[SiH3]: 330 ± 9, 155 ± 3